Lowest calculated barriers found (gas phase, no zero-point energy; reactants and products apart; closed-shell steps only)

From CC(C)=C(O)[SiH3]
* CC(C)=C1O[SiH2]1.[H][H], Ea = 269 ± 2 kJ/mol   ΔE 114 ± 2 kJ/mol
* C=C(C)C(=O)[SiH3].[H][H], Ea = 274 ± 2 kJ/mol   ΔE 119 ± 2 kJ/mol
* CC(C)C(=O)[SiH3], Ea = 276 ± 2 kJ/mol   ΔE -19 ± 2 kJ/mol
* CC(C)C(O)=[SiH2], Ea = 298 ± 2 kJ/mol   ΔE 92 ± 2 kJ/mol

From C/C=C1/NCOC1Cl
* C=CC1=COCN1.Cl, Ea = 163 ± 2 kJ/mol   ΔE 75 ± 2 kJ/mol
* C[C@@H]1[C@H]2OCN[C@@]12Cl, Ea = 210 ± 3 kJ/mol   ΔE 66 ± 2 kJ/mol
* CCC1=NCOC1Cl, Ea = 303 ± 2 kJ/mol   ΔE -49 ± 2 kJ/mol
* C=CC1=NCOC1Cl.[H][H], Ea = 369 ± 2 kJ/mol   ΔE 103 ± 2 kJ/mol

From C=C(C)CC(C)CCN
* C/C=C\CN.C=C(C)C, Ea = 255 ± 3 kJ/mol   ΔE 96 ± 3 kJ/mol
* C[C@@H]1CCNC[C@@H](C)C1, Ea = 258 ± 3 kJ/mol   ΔE -35 ± 3 kJ/mol
* C=C(C)CC(C)C.C=N, Ea = 360 ± 9 kJ/mol   ΔE 85 ± 3 kJ/mol
* C[C@@H]1CC(N)C[C@@H](C)C1, Ea = 432 ± 3 kJ/mol   ΔE -92 ± 3 kJ/mol

From C=C=CC(C)=S.Cc1cc(N)no1
* C=CC(C(C)=S)n1oc(C)cc1=N, Ea = 168 ± 4 kJ/mol   ΔE -31 ± 4 kJ/mol

From C=C(OCC)C(C)(C)CNN
* CCCC(=O)C(C)(C)CNN, Ea = 311 ± 3 kJ/mol   ΔE -75 ± 3 kJ/mol

From C/N=C/C(C)N.C=C(C=S)CN
* C=N[C@@H]([C@@H](C)N)[C@](C)(C=S)CN, Ea = 141 ± 4 kJ/mol   ΔE -69 ± 4 kJ/mol

From C=C1[C@@H](F)CCN[C@@H]1C
* C=C1C=CCNC1C.F, Ea = 251 ± 3 kJ/mol   ΔE 43 ± 3 kJ/mol
* C=C1[C@@H](F)[CH-]C[NH2+][C@@H]1C, Ea = 286 ± 3 kJ/mol   ΔE 253 ± 3 kJ/mol
* C=CC(=C)C(F)CCN, Ea = 307 ± 3 kJ/mol   ΔE 64 ± 3 kJ/mol
* C[C@H]1N2CC[C@H](F)[C@]12C, Ea = 336 ± 3 kJ/mol   ΔE 44 ± 3 kJ/mol
* C=CC(F)CC/N=C/C, Ea = 379 ± 3 kJ/mol   ΔE 62 ± 3 kJ/mol
* C[C@H]1N[C@H]2C[C@H](F)[C@]21C, Ea = 442 ± 3 kJ/mol   ΔE 106 ± 3 kJ/mol
* C=N[C@H](C)C(=C)[C@H](C)F, Ea = 475 ± 3 kJ/mol   ΔE 71 ± 3 kJ/mol

From C1C[C@@H]2C[C@@H]2O1.C=N/[NH+]=[Si-]/N
* C=NN[Si@@H](N)C[C@H]1C=CCO1, Ea = 183 ± 3 kJ/mol   ΔE -174 ± 3 kJ/mol